Partners for C=C/C=C/CO: lowest computed barriers found (gas phase, no zero-point energy; relative to separate molecules; ±0.5 kcal/mol)

| partner | products | barrier (kcal/mol) | reaction energy (kcal/mol) |
|---|---|---|---|
| 2-methoxybutadiene | C=C(OC)[C@@H]1CCC=C[C@@H]1CO | 17 | -40 |
| methyl azide | C=C[C@@H]1N=NN(C)[C@H]1CO | 19 | -26 |
| hydrogen bromide | C/C=C\C(Br)CO | 20 | -20 |
| vinyl alcohol | OC[C@@H]1C=CC[C@@H](O)C1 | 27 | -41 |
| methanethiol | C/C=C\C(CO)SC | 33 | -22 |
| formic acid | OC[C@@H]1C=CCO[C@@H]1O | 39 | -9 |